Addition, calculated barrier and reaction energy (gas phase, electronic energies; relative to separate molecules; machine-learned potential, ±2 kJ/mol)

(barrier, reaction energy; kJ/mol)
C=C=COC.C=COC → COC#CCC(C)OC: 184, -67
C=C=C[N+](=O)[O-].CBC → C=CC(B(C)C)[N+](=O)[O-]: 19, -212
C=C=CCN.C=[O+][O-] → C=C=CCNCOO: -19, -213
C=C=CS(C)(=O)=O.C=P → C=C=C=S(C)(=O)OPC: 151, +39
Br.C=C=CC(=O)O → C=C(Br)C=C(O)O: 44, -44
C1=CCC=C1.C=C=CO → C=C(CO)C1C=CC=C1: 145, -149